Easiest reactions found, calculated (gas phase, no zero-point energy; reactants and products apart)

From C=NC(=O)CC1CS1
1. C=CCSCN=C=O; ΔE -37 ± 2 kJ/mol   barrier 160 ± 2 kJ/mol
2. C=NC(=O)/C=C/CS; ΔE 8 ± 2 kJ/mol   barrier 230 ± 2 kJ/mol
3. C=C1CS1.CN=C=O; ΔE 75 ± 2 kJ/mol   barrier 238 ± 2 kJ/mol
4. C=NC(=O)C/C=C/S; ΔE 14 ± 2 kJ/mol   barrier 247 ± 9 kJ/mol
5. C=NC(=O)CC(=C)S; ΔE 6 ± 2 kJ/mol   barrier 250 ± 9 kJ/mol

From C#CC1(C)CCSN1
1. CC12[C-]=C[NH+]1SCC2; ΔE 204 ± 2 kJ/mol   barrier 230 ± 2 kJ/mol  (ring closure (ring of 4))
2. C#CC(=C)CCSN; ΔE 48 ± 2 kJ/mol   barrier 273 ± 3 kJ/mol
3. C#C.CC1=NSCC1; ΔE 50 ± 2 kJ/mol   barrier 307 ± 2 kJ/mol  (loss of acetylene)

From C=COC(=O)C(S)C=C
1. C=CC1SC1=O.CC=O; ΔE 86 ± 3 kJ/mol   barrier 193 ± 3 kJ/mol  (loss of acetaldehyde)
2. O=C1OCCCC=C1S; ΔE -77 ± 3 kJ/mol   barrier 209 ± 3 kJ/mol
3. C=C[C@H]1S[C@H](C)OC1=O; ΔE -84 ± 3 kJ/mol   barrier 223 ± 3 kJ/mol
4. C=COC(=O)/C(S)=C/C; ΔE -34 ± 3 kJ/mol   barrier 245 ± 9 kJ/mol
5. C=CC(S)=C=O.CC=O; ΔE 87 ± 3 kJ/mol   barrier 253 ± 3 kJ/mol  (loss of acetaldehyde)
6. C#C.C=CC(S)C(=O)O; ΔE 121 ± 3 kJ/mol   barrier 254 ± 3 kJ/mol  (loss of acetylene)
7. C=CO/C(O)=C(\S)C=C; ΔE 85 ± 3 kJ/mol   barrier 289 ± 3 kJ/mol  ([1,3] hydrogen shift)
8. C=CC1SCCOC1=O; ΔE -59 ± 3 kJ/mol   barrier 290 ± 9 kJ/mol

From C=CC1=C(C)NO1.O/C=N/C=C/S
1. C/C=C1/ON[C@]1(C)[C@@H](O)/N=C/C=S; ΔE -83 ± 4 kJ/mol   barrier 85 ± 4 kJ/mol  (addition)
2. CC1=C(C(C)N(C=O)/C=C/S)ON1; ΔE -107 ± 4 kJ/mol   barrier 129 ± 4 kJ/mol  (addition)